Computed reactant, transition state and product (gas phase, electronic energies; ±0.7 kcal/mol)

CC(=O)CCN(C)C(C)=O → C/N=C(\C)O.C=CC(C)=O

Start (Å)
C -2.2 0.9 1.8
C -1.6 0.8 0.4
O -2.3 0.6 -0.6
N -0.3 1.0 0.3
C 0.6 1.4 1.4
C 0.3 1.0 -1.1
C 0.4 -0.5 -1.6
C 1.4 -1.3 -0.8
C 1.3 -2.8 -1.1
O 2.2 -0.9 -0.1
H -3.3 0.6 1.7
H -1.7 0.2 2.5
H -2.2 1.9 2.2
H 1.2 0.5 1.7
H 0.0 1.7 2.2
H 1.3 2.2 1.1
H 1.3 1.4 -1.0
H -0.3 1.6 -1.7
H -0.6 -0.9 -1.6
H 0.7 -0.4 -2.6
H 1.3 -3.0 -2.2
H 2.1 -3.3 -0.7
H 0.3 -3.2 -0.8

Saddle point (Å), 46 kcal/mol above the start
C -1.8 0.7 1.9
C -1.2 0.7 0.5
O -1.9 -0.1 -0.4
N -0.2 1.4 0.1
C 0.6 2.1 1.1
C 0.9 0.8 -1.3
C 0.6 -0.5 -1.7
C 0.9 -1.6 -0.8
C 0.8 -3.0 -1.3
O 1.3 -1.4 0.4
H -2.8 0.3 1.8
H -1.2 0.0 2.5
H -1.8 1.7 2.3
H 1.1 1.5 1.8
H -0.1 2.8 1.7
H 1.3 2.8 0.6
H 1.7 0.9 -0.6
H 0.7 1.6 -2.0
H -1.2 -0.3 -1.1
H 0.1 -0.7 -2.7
H 0.7 -3.1 -2.3
H 1.6 -3.6 -1.0
H -0.1 -3.5 -0.8

Product (Å), 28 kcal/mol from the start
C -1.1 -0.1 1.9
C -1.1 0.7 0.7
O -1.8 0.1 -0.3
N -0.6 1.8 0.5
C 0.2 2.4 1.5
C 1.3 0.6 -2.2
C 0.9 -0.6 -2.1
C 0.9 -1.4 -0.9
C 0.2 -2.7 -0.9
O 1.4 -1.0 0.1
H -1.9 -0.8 1.9
H -0.2 -0.7 2.0
H -1.2 0.5 2.8
H 0.6 1.7 2.3
H -0.4 3.2 2.1
H 1.1 3.0 1.1
H 1.7 1.1 -1.3
H 1.3 1.2 -3.1
H -1.7 0.7 -1.1
H 0.4 -1.1 -3.0
H 0.5 -3.3 -1.7
H 0.3 -3.3 0.0
H -0.9 -2.5 -1.1

Changing bonds at start, saddle and product (Å; atoms numbered as listed): N4–C6 1.46, 1.90, 3.46; C7–H19 1.09, 1.90, 3.05; O3–H19 2.44, 0.99, 0.97


C=C=NC(C)(C)CC=O → CC#N.CC(C)=CC=O

Start (Å)
C 2.5 1.1 -1.8
C 1.9 0.8 -0.7
N 1.3 0.5 0.4
C -0.0 -0.0 0.5
C 0.2 -1.4 1.1
C -0.8 0.9 1.5
C -0.7 -0.1 -0.8
C -2.1 -0.7 -0.7
O -3.1 -0.1 -0.7
H 3.1 0.4 -2.3
H 2.4 2.1 -2.2
H 0.8 -1.3 2.0
H -0.8 -1.9 1.4
H 0.7 -2.1 0.4
H -0.2 0.9 2.5
H -1.8 0.5 1.7
H -0.8 1.9 1.1
H -0.1 -0.7 -1.5
H -0.9 0.9 -1.2
H -2.1 -1.9 -0.6

Saddle point (Å), 34 kcal/mol above the start
C 1.7 0.5 -1.9
C 2.0 0.5 -0.6
N 1.8 0.4 0.6
C -0.2 0.1 0.7
C -0.1 -1.3 1.4
C -0.5 1.2 1.6
C -0.8 0.2 -0.6
C -1.4 -1.0 -1.2
O -2.4 -0.9 -2.0
H 2.0 -0.4 -2.5
H 1.7 1.5 -2.4
H 0.5 -1.2 2.3
H -1.1 -1.6 1.7
H 0.4 -2.0 0.7
H 0.2 1.2 2.5
H -1.5 1.2 2.0
H -0.4 2.2 1.1
H 0.3 0.3 -1.4
H -1.3 1.1 -0.8
H -1.1 -2.0 -1.0

Product (Å), -17 kcal/mol from the start
C 2.0 0.6 -2.1
C 2.2 0.4 -0.7
N 2.3 0.3 0.5
C -1.0 -0.0 0.9
C -0.6 -1.3 1.6
C -0.9 1.2 1.8
C -1.2 0.1 -0.4
C -1.2 -1.0 -1.3
O -1.2 -0.8 -2.6
H 2.6 -0.2 -2.6
H 2.4 1.5 -2.4
H 0.5 -1.2 2.0
H -1.2 -1.4 2.5
H -0.7 -2.2 1.0
H 0.1 1.4 2.1
H -1.6 1.0 2.7
H -1.3 2.1 1.3
H 1.0 0.5 -2.4
H -1.5 1.0 -0.8
H -1.1 -2.1 -0.9

Bond lengths, start to saddle to product (Å; atoms in order): N3–C4 1.48, 2.04, 3.30; C7–H18 1.09, 1.30, 3.01; C1–H18 3.18, 1.53, 1.09